Calculated reaction energies (gas phase, no zero-point energy; reactants and products apart; closed-shell steps only; machine-learned potential)

reaction, reaction energy (kcal/mol)
COC(N)=C=C=S>>COC(=N)C=C=S,-4 ± 1
COC(N)=C=C=S>>CC(=C=S)C(N)=O,-30 ± 1
COC(N)=C=C=S>>CSC#CC(N)=O,-11 ± 1
COC(N)=C=C=S>>C=O.NC#CC=S,36 ± 1
CN(C)C1(N)N=C(Cl)C(=O)[SiH2]1>>C=NC.NC1=NC(Cl)C(=O)[SiH2]1,8 ± 1
CN(C)C1(N)N=C(Cl)C(=O)[SiH2]1>>C[NH+](C)C1(N)N=C(Cl)C([O-])=[SiH]1,19 ± 1
CN(C)C1(N)N=C(Cl)C(=O)[SiH2]1>>CNC.N=C1N=C(Cl)C(=O)[SiH2]1,15 ± 1
CN(C)C1(N)N=C(Cl)C(=O)[SiH2]1>>CN(C)C(N)(/N=C/Cl)[SiH]=C=O,21 ± 1
CN(C)C1(N)N=C(Cl)C(=O)[SiH2]1>>CN(C)C1(N)[NH+]=C(Cl)C([O-])=[SiH]1,32 ± 2
CN(C)C1(N)N=C(Cl)C(=O)[SiH2]1>>CN(C)C1(N)N=C(Cl)C(O)=[SiH]1,21 ± 1
CN(C)C1(N)N=C(Cl)C(=O)[SiH2]1>>CN(C)[C@@]1(N)N=C(Cl)[C@H]2O[Si@H]21,1 ± 1
CCCS/C=C/SS>>C=CC.S=CCSS,23 ± 1
CCCS/C=C/SS>>CCCSC1CS1=S,12 ± 1
CCCS/C=C/SS>>CCCSCC=S=S,6 ± 1
CCCC1(C)CCCO1>>C=C(CCC)CCCO,14 ± 1
CCCC1(C)CCCO1>>CC/C=C(\C)CCCO,11 ± 1
CCCC1(C)CCCO1>>CCC/C(C)=C\CCO,12 ± 1
CCCC1(C)CCCO1>>CCC/C(C)=C/CCO,12 ± 1
CCCC1(C)CCCO1>>C=CCC(C)(O)CCC,10 ± 1
CCCC1(C)CCCO1>>CCCC(C)CCC=O,3 ± 1
CCCC1(C)CCCO1>>C=CC.CCCC(C)=O,19 ± 1
CCCC1(C)CCCO1>>CC1=CCCO1.CCC,20 ± 1
CC(C)=C1CC1F>>C=C(C)/C(C)=C\F,-20 ± 1
CC(C)=C1CC1F>>C=C(C)C(=C)CF,-19 ± 1
CC(C)=C1CC1F>>CC(C)(F)C1=CC1,10 ± 1
CC(C)=C1CC1F>>C=C(C)C1=CC1.F,22 ± 1
CC(C)=C1CC1F>>CC(C)=C/C=C\F,-22 ± 1
CC(C)=C1CC1F>>CC1(C)[C@@H]2C[C@]21F,12 ± 1
CCC(NO)OC>>CC/C=N/O.CO,7 ± 1
CCC(NO)OC>>CC/C=N\O.CO,7 ± 1
CCC(NO)OC>>CCC(=N)OC.O,-38 ± 1
CCC(NO)OC>>CCC=O.CNO,8 ± 1
CCC(NO)OC>>CCNC(O)OC,-36 ± 1
CSC1CN1.[CH2-][S+](C)C>>CSC.CSC1CCN1,-56 ± 1
C=CC(C)(Br)CN>>Br.C=C/C(C)=C/N,13 ± 1
C=CC(C)(Br)CN>>Br.C=CC(=C)CN,20 ± 1
C=CC(C)(Br)CN>>C/C=C(\C)Br.C=N,23 ± 1
C=CC(C)(Br)CN>>Br.C=C=C(C)CN,33 ± 1
C=CC(C)(Br)CN>>C[C@@H]1NC[C@@]1(C)Br,6 ± 1
C=CC(C)(Br)CN>>CC1(Br)CCNC1,-11 ± 1
C=CC(C)(Br)CN>>C=CC(C)Br.C=N,24 ± 1